Calculated reactions, lowest barriers found (electronic energies, gas phase; reactants and products apart; machine-learned potential, ±3 kJ/mol)

S=C=NCc1ccc(Cl)cc1.[SiH4]
- [SiH3]N(C=S)Cc1ccc(Cl)cc1: energy change -136 kJ/mol, barrier 153 kJ/mol  (addition)
- [SiH3]C1C=C(CN=C=S)CC=C1Cl: energy change +3 kJ/mol, barrier 197 kJ/mol  (addition)
- [SiH3][C@@]1(Cl)C=C[C@H](CN=C=S)C=C1: energy change +16 kJ/mol, barrier 202 kJ/mol  (addition)
- [SiH3][C@@]1(CN=C=S)C=C[C@H](Cl)C=C1: energy change +15 kJ/mol, barrier 208 kJ/mol  (addition)


O=C(O)CCN=C=S.[SiH4]
- O=C(O)CCN([SiH3])C=S: energy change -132 kJ/mol, barrier 151 kJ/mol  (addition)
- O=C(CCN=C=S)O[SiH3].[H][H]: energy change -63 kJ/mol, barrier 199 kJ/mol
- OC1(O[SiH3])CCN=C1S: energy change -108 kJ/mol, barrier 233 kJ/mol


S=C=NCCCl.[SiH4]
- [SiH3]N(C=S)CCCl: energy change -135 kJ/mol, barrier 151 kJ/mol  (addition)
- [SiH3]S/C=N/CCCl: energy change -110 kJ/mol, barrier 170 kJ/mol  (addition)


N#Cc1ccc(CN=C=S)cc1.[SiH4]
- N#Cc1ccc(CN([SiH3])C=S)cc1: energy change -136 kJ/mol, barrier 147 kJ/mol  (addition)